Retro-[2+2] cycloaddition: 6 computed examples (electronic energies, gas phase; products apart; closed-shell steps only)

(barrier, reaction energy; kJ/mol)
O=NSC#CC1OCO1>>C=O.O=CC#CSN=O  153 ± 3  -14 ± 3
CC(C)(C)C1=COC1>>C#CC(C)(C)C.C=O  330 ± 2  76 ± 1
[SiH3]OC1BNC1>>B=N.C=CO[SiH3]  192 ± 2  62 ± 2
C[C@@]1(Br)CO[C@H]1N>>C/C(Br)=C\N.C=O  184 ± 2  73 ± 2
C=C=C(N)C1=NCC1>>C=C.C=C=C(N)C#N  234 ± 9  31 ± 2
CC1=C[C@@H]2NC[C@H]12>>C=N.CC1=CC=C1  240 ± 3  203 ± 2